Lowest calculated barriers found (electronic energies, gas phase; reactants and products apart; closed-shell steps only)

# C=C(C)C(Br)CNS

| product | barrier (eV) | reaction energy (eV) |
|---|---|---|
| C=C(C)C(Br)C[NH2+][S-] | 1.89 ± 0.02 | +0.49 ± 0.03 |
| C=C(C)C(CBr)NS | 2.07 ± 0.03 | +0.14 ± 0.02 |
| C=NS.CC(C)=CBr | 2.15 ± 0.02 | +0.92 ± 0.02 |
| Br.C=C(C)/C=C/NS | 2.28 ± 0.02 | +0.65 ± 0.03 |

# CC(C)OC(=O)C1CCCN1

| product | barrier (eV) | reaction energy (eV) |
|---|---|---|
| C=CC.O=C(O)C1CCCN1 | 2.30 ± 0.03 | +0.84 ± 0.03 |
| CC(C)O/C(O)=C1/CCCN1 | 3.40 ± 0.03 | +1.15 ± 0.03 |
| C=NC(CC)C(=O)OC(C)C | 4.61 ± 0.03 | +0.62 ± 0.03 |

# CC=C=CPC.S=C1C=C(Br)N1

| product | barrier (eV) | reaction energy (eV) |
|---|---|---|
| C/C=C1/SC2=C[C@@](Br)(N2)[C@@H]1PC | 1.15 ± 0.04 | -0.50 ± 0.04 |
| CP/C=C\[C@@H](C)[C@H]1C(=S)N=C1Br | 1.28 ± 0.04 | -1.83 ± 0.04 |

# [BH3-]N=[N+]=NCCC#C

| product | barrier (eV) | reaction energy (eV) |
|---|---|---|
| [BH2-]=N[N+]1=NCCC1=C | 0.77 ± 0.03 | -2.07 ± 0.03 |
| [BH3-]N1C=C2CC[N+]2=N1 | 1.51 ± 0.02 | -1.92 ± 0.03 |
| C#CC=C.[BH3-]N[N+]#N | 1.81 ± 0.03 | +0.48 ± 0.02 |

# COC(CN)(OC)OC

| product | barrier (eV) | reaction energy (eV) |
|---|---|---|
| CO.COC(=CN)OC | 2.73 ± 0.03 | +1.10 ± 0.03 |
| CNCC(O)(OC)OC | 3.08 ± 0.03 | -0.34 ± 0.03 |
| COC.COC(=O)CN | 3.08 ± 0.03 | -0.16 ± 0.03 |
| COCC(N)(OC)OC | 3.84 ± 0.03 | +0.15 ± 0.03 |
| COC(N)C(OC)OC | 4.43 ± 0.03 | +0.23 ± 0.03 |

# COC(O)(Cl)C=O

| product | barrier (eV) | reaction energy (eV) |
|---|---|---|
| COC(=O)C=O.Cl | 0.89 ± 0.02 | +0.01 ± 0.02 |
| COC(O)C(=O)Cl | 1.67 ± 0.02 | -0.18 ± 0.02 |
| CO.O=CC(=O)Cl | 2.08 ± 0.02 | +0.64 ± 0.02 |
| CO[C]O.Cl.[C-]#[O+] | 2.30 ± 0.02 | +1.75 ± 0.02 |
| CCl.O=CC(=O)O | 2.73 ± 0.02 | -0.19 ± 0.02 |
| C=O.O/C=C(\O)Cl | 2.82 ± 0.02 | +1.23 ± 0.02 |

# COC(Cc1ccncc1)OC

| product | barrier (eV) | reaction energy (eV) |
|---|---|---|
| C.COC(=O)Cc1ccncc1 | 3.86 ± 0.09 | -0.80 ± 0.04 |

# COC(C)(Br)OC

| product | barrier (eV) | reaction energy (eV) |
|---|---|---|
| Br.C=C(OC)OC | 1.00 ± 0.02 | +1.08 ± 0.02 |
| CBr.COC(C)=O | 2.43 ± 0.02 | -0.46 ± 0.02 |
| COC(CBr)OC | 2.89 ± 0.02 | +0.33 ± 0.02 |
| CC(=O)Br.COC | 2.91 ± 0.03 | +0.31 ± 0.02 |
| C=C(Br)OC.CO | 3.50 ± 0.02 | +1.26 ± 0.02 |

# C/C(C#CN)=C/CO

| product | barrier (eV) | reaction energy (eV) |
|---|---|---|
| C=CC(C)=C=C(N)O | 2.50 ± 0.02 | -0.30 ± 0.02 |
| CC1=C=C(N)OCC1 | 3.13 ± 0.02 | -0.01 ± 0.02 |
| CC(=C=C=N)CCO | 3.13 ± 0.03 | +0.04 ± 0.03 |
| C[C@@H](C#CN)[C@@H]1CO1 | 3.27 ± 0.02 | +0.66 ± 0.02 |

# CCSP(N)O

| product | barrier (eV) | reaction energy (eV) |
|---|---|---|
| CCSP=O.N | 1.31 ± 0.02 | +0.68 ± 0.02 |
| CCS.NP=O | 1.36 ± 0.02 | +0.66 ± 0.02 |
| CCS.N=PO | 2.11 ± 0.02 | +1.25 ± 0.02 |
| CCSP=N.O | 2.36 ± 0.02 | +1.43 ± 0.02 |
| C=C.NP(O)S | 3.11 ± 0.02 | +1.10 ± 0.02 |

# [SiH3]N1CNCOC1

| product | barrier (eV) | reaction energy (eV) |
|---|---|---|
| C=NCOCN[SiH3] | 2.12 ± 0.02 | +0.55 ± 0.02 |
| C=NCNCO[SiH3] | 2.20 ± 0.02 | +0.09 ± 0.02 |
| [CH]N([SiH3])CNCO | 2.72 ± 0.02 | +2.10 ± 0.02 |
| C=NCN([SiH3])CO | 2.91 ± 0.02 | +0.37 ± 0.02 |
| [CH2-][N+](=[SiH2])CNCO | 3.09 ± 0.02 | +1.83 ± 0.02 |

# C/C(F)=C(\CN)[SiH](C)N

| product | barrier (eV) | reaction energy (eV) |
|---|---|---|
| C=C(F)C(=C)[SiH](C)N.N | 1.98 ± 0.03 | +0.67 ± 0.03 |
| C.C/C(F)=C1\CN[SiH]1N | 2.76 ± 0.03 | +0.30 ± 0.03 |
| C/C(F)=C\CN.C[SiH]=N | 3.29 ± 0.03 | +2.37 ± 0.03 |
| C[C@@H](F)[C@@]1([Si@@H](C)N)CN1 | 3.57 ± 0.03 | +0.56 ± 0.03 |